Loss of methanol: 12 computed examples (gas phase, no zero-point energy; products apart; closed-shell steps only; machine-learned potential)

(reaction energy; kcal/mol)
- CO[C@@]1(C)C[C@@H](O)CCO1 → CC1=CC(O)CCO1.CO: 21.5 ± 0.4
- COC(C)(CN)[SiH2]C → CO.C[SiH2]/C(C)=C/N: 4.0 ± 0.6
- C=C(C)CC1(OC)NN1C → C=C(C)CC1=NN1C.CO: 29.7 ± 0.7
- COC(C)(O)SN → C=C(O)SN.CO: 24.5 ± 0.5
- COC(C)(O)SN → CC(O)=S=N.CO: 31.4 ± 0.5
- C=CC(CP)OC → C=C=CCP.CO: 28.0 ± 0.5
- CCC1(OC)COC1 → CCC1=COC1.CO: 22.0 ± 0.3
- C=C(CS)OC → C#CCS.CO: 36.5 ± 0.4
- COC(C)(CN)[SiH2]C → C/[SiH]=C(/C)CN.CO: 33.8 ± 0.6
- CO[C@@]1(C)C[C@@H](O)CCO1 → C=C1CC(O)CCO1.CO: 27.3 ± 0.4
- C/C=C/C#CC(C)(N)OC → C/C=C/C#CC(C)=N.CO: 12.4 ± 0.7
- CO[C@@]1(C)SC[C@H]1F → C=C1SCC1F.CO: 20.8 ± 0.6